Calculated reactions (electronic energies, gas phase; relative to separate molecules; closed-shell steps only; machine-learned potential)

O=C(O)C[C@@H]1NC(=O)[C@H]1[SiH3]
→ N[C@H]1CC(=O)OC(=O)[C@H]1[SiH3]: Ea = 172 ± 3 kJ/mol
→ N=C=O.O=C(O)C/C=C/[SiH3]: Ea = 215 ± 3 kJ/mol
→ N=CCC(=O)O.O=C=C[SiH3]: Ea = 232 ± 3 kJ/mol
→ O=C(O)C[C@@H]1N=C(O)[C@H]1[SiH3]: Ea = 277 ± 3 kJ/mol

CCC(=O)CS.S=C(Cl)C1CC1
→ CCC(=O)CSC(=S)C1CC1.Cl: Ea = 111 ± 4 kJ/mol
→ CCC(O)(CS)SC(Cl)=C1CC1: Ea = 144 ± 4 kJ/mol
→ C/C=C(/CS)OC(S)(Cl)C1CC1: Ea = 150 ± 4 kJ/mol
→ CC/C(=C\S)OSC(Cl)C1CC1: Ea = 170 ± 4 kJ/mol
→ CCC(CS)OSC(Cl)=C1CC1: Ea = 232 ± 4 kJ/mol
→ CC[C@@](O)(CS)[C@H]1C[C@@H]1C(=S)Cl: Ea = 330 ± 4 kJ/mol

CON1CC(F)C1
→ CO.FC1C=NC1: Ea = 250 ± 2 kJ/mol
→ CO/N=C/C(C)F: Ea = 270 ± 9 kJ/mol
→ CON1CC1CF: Ea = 306 ± 9 kJ/mol

O=C1NCC1[SiH3]
→ O=C=CCN[SiH3]: Ea = 189 ± 2 kJ/mol
→ C=[NH+]/C([O-])=C\[SiH3]: Ea = 217 ± 2 kJ/mol
→ C=C[SiH3].N=C=O: Ea = 218 ± 2 kJ/mol
→ OC1=NCC1[SiH3]: Ea = 268 ± 2 kJ/mol
→ C=N.O=C=C[SiH3]: Ea = 272 ± 2 kJ/mol
→ O=CC1CN[SiH2]1: Ea = 316 ± 2 kJ/mol
→ O=CNCC=[SiH2]: Ea = 323 ± 2 kJ/mol
→ NCC([SiH3])=C=O: Ea = 326 ± 2 kJ/mol
→ OC1=C([SiH3])CN1: Ea = 341 ± 2 kJ/mol
→ O=C=NCC[SiH3]: Ea = 406 ± 2 kJ/mol

O=C1NCC1Cc1ccccc1
→ C=CCc1ccccc1.N=C=O: Ea = 233 ± 4 kJ/mol
→ C=[NH+]/C([O-])=C\Cc1ccccc1: Ea = 247 ± 9 kJ/mol
→ O=C1[C@@H]2CN1[C@]1(C=CC=CC1)C2: Ea = 372 ± 9 kJ/mol
→ O=C1NCC12CC21C=CCC=C1: Ea = 373 ± 4 kJ/mol
→ O=CN1CC1Cc1ccccc1: Ea = 405 ± 4 kJ/mol

CC#CC1CNC1=O
→ C=CC#CC.N=C=O: Ea = 219 ± 2 kJ/mol
→ C=[NH+]/C([O-])=C\C#CC: Ea = 220 ± 9 kJ/mol
→ CC#CC1CN=C1O: Ea = 268 ± 2 kJ/mol
→ C=C=C=CCNC=O: Ea = 319 ± 2 kJ/mol
→ CC#CC(=C=O)CN: Ea = 323 ± 2 kJ/mol
→ CC#CC1=C(O)NC1: Ea = 353 ± 2 kJ/mol
→ CC#CCCN=C=O: Ea = 396 ± 2 kJ/mol
→ CC#CC1CN1C=O: Ea = 396 ± 2 kJ/mol

C=COC1([O-])C=CC(=O)C(Br)=C1
→ C=COC1C(=O)C=CC([O-])=C1Br: Ea = 27 ± 4 kJ/mol

O=C1NCC1c1ccccc1
→ C=[NH+]/C([O-])=C/c1ccccc1: Ea = 190 ± 3 kJ/mol
→ C=Cc1ccccc1.N=C=O: Ea = 217 ± 3 kJ/mol
→ NCC(=C=O)c1ccccc1: Ea = 324 ± 3 kJ/mol
→ N=CC(C=O)c1ccccc1: Ea = 362 ± 9 kJ/mol
→ OC1=C(c2ccccc2)CN1: Ea = 367 ± 3 kJ/mol